Computed reactions and their energies (electronic energies, gas phase; products apart; from a machine-learned potential, ±0.5 kcal/mol)

# CO/N=C(\S)ONC(=N)OC
  CO/N=C(\[S-])O/[NH+]=C(\N)OC   energy change 13 kcal/mol  ([1,6] hydrogen shift)
  CONC(=S)ONC(=N)OC   energy change -4 kcal/mol


# C=C(C)/C=C\CBr
  C=C/C=C(/C)CBr   energy change -3 kcal/mol  ([1,5] shift of a group)
  CC(C)=C/C=C\Br   energy change -4 kcal/mol  ([1,5] hydrogen shift)
  C=C/C=C(\C)CBr   energy change -3 kcal/mol  ([1,5] shift of a group)
  Br.CC1=CC=CC1   energy change -1 kcal/mol  (loss of hydrogen bromide)
  C[C@H]1C[C@@H]1/C=C/Br   energy change 8 kcal/mol
  CC1(C)C=CC1Br   energy change 6 kcal/mol